Loss of methanol, calculated reaction energy and barrier (gas phase, no zero-point energy; products apart; closed-shell steps only; ±0.6 kcal/mol)

(reaction energy, barrier; kcal/mol)
COC(C)(CN)CNC=O>>C=C(CN)CNC=O.CO  +18  70
CONC(C)C=C=C(C)F>>CC(=N)C=C=C(C)F.CO  -25  61
CC=C=C(CC)OC>>C=CC#CCC.CO  +18  74
C/C=N/OC(C)(O)OC>>C/C=N/OC(C)=O.CO  +6  42
COC1C(=O)CC=C1C>>CC1=CC(=O)C=C1.CO  +16  64
C=C(C)C(P)(C=O)CO>>C=C(C)C(=P)C=O.CO  +20  71
COC(N)(O)C(=O)ON>>CO.NOC(=O)C(N)=O  +1  36
COC(Br)/N=C(/C)N>>CC(=N)/N=C\Br.CO  +25  38
CC[C@@H](Cl)[C@](C)(F)OC>>C=C(F)C(Cl)CC.CO  +27  79
CC[C@@H](C)O[C@H](S)CO>>CCC(C)OC=S.CO  +15  84
CCC#CC(CN)OC>>CCC#C/C=C/N.CO  +10  73
CO/C(O)=C1\CCSC1>>CO.O=C=C1CCSC1  +16  43